Calculated relative energies of isomers, kcal/mol (electronic energies, gas phase; best shapes found; machine-learned potential, ±0.7 kcal/mol)

| isomer | energy |
|---|---|
| COC(O)C1=NC=CCN1 | 0.0 |
| COC(O)C1=NCCC=N1 | 4.5 |
| CO/C(O)=C1\N=CCCN1 | 11.0 |
| CO[C@H](O)C1=N[C@H]2C[C@H]2N1 | 12.9 |
| CO[C@H]1O[C@]12N=CCCN2 | 22.2 |
| C=C/N=C(\N=C)C(O)OC | 28.1 |

| isomer | energy |
|---|---|
| CC(=N)/C=C(/C)N | 0.0 |
| CC(=N)CC(C)=N | 7.3 |
| C=C(N)/C=C(/C)N | 9.7 |
| CC1=CC(C)(N)N1 | 28.1 |